Calculated relative energies of isomers, kcal/mol (electronic energies, gas phase; best shapes found; ±0.6 kcal/mol)

| isomer | energy |
|---|---|
| CN/N=C/C(C)=N | 0.0 |
| C/N=N/CC(C)=N | 5.1 |
| CNN=C=C(C)N | 23.0 |
| CNNC1N=C1C | 33.9 |

| isomer | energy |
|---|---|
| CC(C[SiH3])C1=NNCO1 | 0.0 |
| CC1(/C=N/NCO)C[SiH2]1 | 26.8 |
| CC(=C=NNCO)C[SiH3] | 27.1 |

| isomer | energy |
|---|---|
| CC(N)CO/N=C/S | 0.0 |
| CC(N)CONC=S | 0.0 |
| CC1CONCSN1 | 9.2 |

| isomer | energy |
|---|---|
| CC1(Cl)CSCN1N | 0.0 |
| C=C(Cl)N(N)CSC | 20.9 |
| CSC/[N+]([NH-])=C(/C)Cl | 34.0 |